Computed reactions and barriers (gas phase, no zero-point energy; relative to separate molecules; products apart, ions in contact; closed-shell steps only; machine-learned potential)

reactant: C/[C:1](N)=C\[C:2](=O)[Cl:3]
product: C[C:1](N)(C=[C:2]=O)[Cl:3]
bonds: broken C2-Cl3; formed C1-Cl3
reaction energy: +75 ± 2 kJ/mol
barrier: 131 ± 2 kJ/mol

reactant: N/C(=C/C(Cl)=[O:2])[CH3:1]
product: NC(/C=C(/Cl)[OH:2])=[CH2:1]
bonds: broken C1-H3; formed O2-H3
reaction energy: +90 ± 2 kJ/mol
barrier: 150 ± 2 kJ/mol

reactant: C/C(N)=C\[C:1](=O)[Cl:2]
product: C/C(N)=C\[C:1]#[O+].[Cl-:2]
bonds: broken C1-Cl2
reaction energy: +73 ± 2 kJ/mol
barrier: 154 ± 2 kJ/mol

reactant: N/C(=C/[C:2](=O)[Cl:3])[CH3:1]
product: NC(C=[C:2]=O)=[CH2:1].[ClH:3]
bonds: broken C1-H4, C2-Cl3; formed Cl3-H4
reaction energy: +145 ± 2 kJ/mol
barrier: 161 ± 2 kJ/mol

reactant: C/C([NH2:1])=[CH:2]\C(=O)Cl
product: CC(=[NH:1])[CH2:2]C(=O)Cl
bonds: broken N1-H3; formed C2-H3
reaction energy: +24 ± 2 kJ/mol
barrier: 241 ± 2 kJ/mol

reactant: C/C(N)=[CH:1]\C(Cl)=[O:2]
product: CC(N)=[C:1]=C(Cl)[OH:2]
bonds: broken C1-H3; formed O2-H3
reaction energy: +173 ± 2 kJ/mol
barrier: 310 ± 2 kJ/mol

* * *

reactant: CS/[CH:1]=[CH:2]\CO.ON=[C:4]=C=C=[CH2:3]
product: CS[C@@H:1]1[C@H:2](CO)[CH2:3]C#C/[C:4]1=N\O
bonds: formed C1-C4, C2-C3
reaction energy: -138 ± 4 kJ/mol
barrier: 106 ± 4 kJ/mol

reactant: C=C=C=[C:3]=N[OH:4].CS/[CH:1]=[CH:2]\CO
product: C=C=C=[C:3](N=[O:4])[CH:1](SC)[CH2:2]CO
bonds: broken O4-H5; formed C1-C3, C2-H5
reaction energy: -104 ± 4 kJ/mol
barrier: 134 ± 4 kJ/mol

* * *

reactant: C/C=C(C)\C(N=O)=C(\C)[O:1][Br:2]
product: C/C=C(/C)C(=[N+]=O)C(C)=[O:1].[Br-:2]
bonds: broken O1-Br2
reaction energy: -40 ± 9 kJ/mol
barrier: 62 ± 9 kJ/mol

* * *

reactant: CN[C@](N)(O)/C(=C/[OH:1])[C@@H:2](C)[SH:3]
product: CNC(N)(O)/C(C=[O:1])=[CH:2]/C.[SH2:3]
bonds: broken O1-H4, C2-S3; formed S3-H4
reaction energy: +46 ± 3 kJ/mol
barrier: 146 ± 3 kJ/mol

reactant: C[C@@H](S)/C(=C\O)[C@:2](N)([NH:1]C)[OH:3]
product: CC(S)C(=C\O)/[C:2](N)=[N:1]\C.[OH2:3]
bonds: broken N1-H4, C2-O3; formed O3-H4
reaction energy: +24 ± 3 kJ/mol
barrier: 150 ± 3 kJ/mol

reactant: CN[C@:1](/C(=C/O)[C@@H](C)S)([NH2:2])[OH:3]
product: CN[C:1](/C(=C/O)C(C)S)=[O:3].[NH3:2]
bonds: broken C1-N2, O3-H4; formed N2-H4
reaction energy: -33 ± 3 kJ/mol
barrier: 158 ± 3 kJ/mol

* * *

reactant: C/C([CH2:3][CH2:2]/N=[N:1]\C)=[CH:4]/Cl
product: CC(=[CH2:3])[CH:4](Cl)[N:1](C)N=[CH2:2]
bonds: broken C2-C3; formed N1-C4
reaction energy: -23 ± 3 kJ/mol
barrier: 173 ± 3 kJ/mol

reactant: C/C(=C/Cl)C[CH2:2]/N=N\[CH3:1]
product: C/C(=C/Cl)C/[CH:2]=N\N=[CH2:1].[H:3][H:4]
bonds: broken C1-H3, C2-H4; formed H3-H4
reaction energy: +89 ± 3 kJ/mol
barrier: 288 ± 3 kJ/mol

reactant: C/N=N\[CH2:1]C/[C:2](C)=[CH:3]\Cl
product: C/N=N\[C@H:1]1C[C@:2]1(C)[CH2:3]Cl
bonds: broken C1-H4; formed C1-C2, C3-H4
reaction energy: +20 ± 3 kJ/mol
barrier: 321 ± 9 kJ/mol

* * *

reactant: CC[C:2](C)(C=[CH2:1])[P:3](OC)[CH3:4]
product: CC/[C:2](C)=C/[CH3:1].CO[P:3]=[CH2:4]
bonds: broken C2-P3, C4-H5; formed C1-H5
reaction energy: +100 ± 3 kJ/mol
barrier: 201 ± 3 kJ/mol

reactant: COP(C)[C:2](C)(C=[CH2:1])[CH2:3][CH3:4]
product: COP(C)/[C:2](C)=C/[CH3:1].[CH2:3]=[CH2:4]
bonds: broken C2-C3, C4-H5; formed C1-H5
reaction energy: +92 ± 3 kJ/mol
barrier: 253 ± 3 kJ/mol

reactant: C=CC(C)(CC)[P:1](C)[O:2][CH3:3]
product: C=CC(C)(CC)[PH:1]C.[O:2]=[CH2:3]
bonds: broken P1-O2, C3-H4; formed P1-H4
reaction energy: +130 ± 3 kJ/mol
barrier: 353 ± 3 kJ/mol

* * *

reactant: C1NN2C1C[C:2](=[S:1])C[NH:3]2
product: C1NN2[C@@H]1C[C@@:2]1([SH:1])C[N:3]21
bonds: broken N3-H4; formed S1-H4, C2-N3
reaction energy: +87 ± 3 kJ/mol
barrier: 212 ± 3 kJ/mol

reactant: S=C1CC2C[NH:3][N:2]2[NH:1]C1
product: S=C(CC1C[N:3]=[N:2]1)C[NH2:1]
bonds: broken N1-N2, N3-H4; formed N1-H4
reaction energy: -31 ± 3 kJ/mol
barrier: 246 ± 9 kJ/mol

reactant: S=C1CC2C[NH:2]N2[NH:1]C1
product: S=C1CC2C[NH2+:2]N2[N-:1]C1
bonds: broken N1-H3; formed N2-H3
reaction energy: +224 ± 3 kJ/mol
barrier: 317 ± 3 kJ/mol

* * *

reactant: BC(NC)=[C:1]=[CH:2]C[SH:3]
product: B/C(NC)=[CH:1]/[CH:2]1C[S:3]1
bonds: broken S3-H4; formed C1-H4, C2-S3
reaction energy: -60 ± 2 kJ/mol
barrier: 98 ± 9 kJ/mol

reactant: BC(=[C:1]=CCS)[NH:2]C
product: BC(/[CH:1]=C\CS)=[N:2]\C
bonds: broken N2-H3; formed C1-H3
reaction energy: -33 ± 2 kJ/mol
barrier: 224 ± 2 kJ/mol